Easiest reactions found, calculated (gas phase, no zero-point energy; products apart; closed-shell steps only; from a machine-learned potential)

{"reactant": "C=C/C=C/C1CCSS1", "reactions_kcal_mol": [{"product": "C1=C[C@H]([C@@H]2CCSS2)C1", "barrier": 45.5, "reaction_energy": 11.1, "error": 0.7, "type": "ring closure (ring of 4)"}, {"product": "C=C/C=C/C(C=C)SS", "barrier": 73.2, "reaction_energy": 16.1, "error": 2.1}, {"product": "C/C=C\\C=C1\\CCSS1", "barrier": 73.3, "reaction_energy": -3.9, "error": 0.6, "type": "[1,5] hydrogen shift"}]}

{"reactant": "CC(=O)OPCS(C)(=O)=O", "reactions_kcal_mol": [{"product": "CC(=O)O.CS(=O)(=O)C=P", "barrier": 38.8, "reaction_energy": 32.8, "error": 0.7, "type": "loss of acetic acid"}, {"product": "CC1(O)OPC=S(C)(=O)O1", "barrier": 52.7, "reaction_energy": 42.9, "error": 0.7}, {"product": "C=S(C)(=O)OPOC(C)=O", "barrier": 53.8, "reaction_energy": 34.2, "error": 0.7, "type": "[1,3] shift of a group"}, {"product": "CC(=O)OPC=S(C)(=O)O", "barrier": 60.2, "reaction_energy": 33.6, "error": 0.7, "type": "[1,3] hydrogen shift"}, {"product": "C=S(=O)(O)CPOC(C)=O", "barrier": 64.9, "reaction_energy": 47.5, "error": 0.7, "type": "[1,3] hydrogen shift"}, {"product": "C=C(O)OPCS(C)(=O)=O", "barrier": 76.1, "reaction_energy": 24.8, "error": 0.7, "type": "[1,3] hydrogen shift"}, {"product": "CC(=O)OP(O)CS(C)=O", "barrier": 98.5, "reaction_energy": -16.1, "error": 0.7}]}

{"reactant": "C=CC1(C#N)CNC1", "reactions_kcal_mol": [{"product": "N#CC1=CCCNC1", "barrier": 48.7, "reaction_energy": -29.0, "error": 2.1, "type": "[1,3] shift of a group"}, {"product": "C#C.N=C=C1CNC1", "barrier": 86.2, "reaction_energy": 67.7, "error": 0.6, "type": "loss of acetylene"}, {"product": "C=CC12CN(C1)C2=N", "barrier": 103.0, "reaction_energy": 39.7, "error": 0.6}]}

{"reactant": "C/C=C/OC(=O)O", "reactions_kcal_mol": [{"product": "C/C=C/O.O=C=O", "barrier": 44.5, "reaction_energy": -3.3, "error": 0.3, "type": "loss of carbon dioxide"}]}

{"reactant": "C#CCPN", "reactions_kcal_mol": [{"product": "C=C=C.N=P", "barrier": 38.6, "reaction_energy": 34.4, "error": 0.3}, {"product": "C=C=CPN", "barrier": 39.5, "reaction_energy": -0.9, "error": 0.4, "type": "[1,3] shift of a group"}]}

{"reactant": "C[Si](C)(C)CP", "reactions_kcal_mol": [{"product": "C=P.C[SiH](C)C", "barrier": 76.3, "reaction_energy": 35.0, "error": 0.5}, {"product": "C.C[Si]1(C)CP1", "barrier": 78.5, "reaction_energy": 22.6, "error": 0.5, "type": "loss of methane"}, {"product": "C.C[Si](C)=CP", "barrier": 86.0, "reaction_energy": 48.2, "error": 0.4, "type": "loss of methane"}, {"product": "C=[Si](C)C.CP", "barrier": 92.2, "reaction_energy": 53.9, "error": 0.5}, {"product": "C.C=[Si](C)CP", "barrier": 93.6, "reaction_energy": 52.0, "error": 0.4, "type": "loss of methane"}, {"product": "CC[Si](C)(C)P", "barrier": 95.5, "reaction_energy": 0.1, "error": 0.7}]}